Calculated relative energies of isomers, kcal/mol (gas phase, no zero-point energy; best shapes found; from a machine-learned potential)

CC(C)C(=S)C(C)Cl < CC(C)=C(S)C(C)Cl < C/C(Cl)=C(\S)C(C)C
0, 1 ± 1, 2 ± 1

CC1C=C2CSN=C2O1 < C[C@H]1O[C@H]1[C@]1(C#N)CS1 < C=CO/C=C1\C=NSC1 < C[C@H]1O[C@H]1C1=C=NSC1
0, 23 ± 2, 24 ± 2, 86 ± 2

C=NC(CC)C(N)=O < CCC1NCOC1=N < CCC1=NCNC1O < C=NC(CC)C(=N)O
0, 7 ± 1, 9 ± 1, 12 ± 1

C#CCS(N)(=O)=O < N=S1(=O)CC=CO1 < NS(=O)(=O)C1C=C1 < C#CCS(=N)(=O)O < C#CC=S(N)(=O)O < [NH2+]=[SH](=O)C=C=C[O-] < N[SH]1(=O)C=C=CO1
0, 3 ± 1, 18 ± 1, 25 ± 1, 42 ± 1, 62 ± 1, 115 ± 1

C/C(CO)=C(/C)C(O)O < C[C@H](C(O)O)[C@]1(C)CO1 < C[C@H](CO)[C@@]1(C)O[C@H]1O
0, 3 ± 1, 8 ± 1

CC(=N)COC(=N)O < CC1COC(=O)NN1 < CC/C=[NH+]/N=C(\[O-])O < CC1COC(O)=NN1 < CC(CO)NN=C=O < CC1C[NH+]1/N=C(\[O-])O < CC1[CH-]OC(O)=N[NH2+]1
0, 2 ± 1, 8 ± 1, 12 ± 1, 22 ± 1, 33 ± 1, 75 ± 1

C=N/C(C=O)=C/CCCl < C/N=C(C=O)/C=C(/C)Cl < C/N=C(C=O)/C=C\CCl < C/N=C(\C=O)[C@H]1C[C@H]1Cl < C=N/C(=C\O)[C@H]1C[C@H]1Cl < CN/C(C=O)=C1/CC1Cl < C=[NH+]/C(=C\[O-])[C@H]1C[C@H]1Cl < C=N[C@]1([C@H]2C[C@H]2Cl)CO1
0, 1 ± 1, 5 ± 1, 12 ± 1, 13 ± 1, 14 ± 1, 20 ± 1, 30 ± 1

COC/C(C)=C\C=C(/O)OC < COC/C(C)=C/C=C(/O)OC < COC[C@]1(C)C=C[C@]1(O)OC < COC[C@]1(C)C[C@H]2O[C@]21OC
0, 2 ± 1, 14 ± 1, 25 ± 1

CCC1=PCC(O)(Cl)C=C1F < CCC1=C(F)C(Cl)C(O)=CP1 < CCC1(Cl)PC=C(O)C=C1F
0, 4 ± 1, 6 ± 1

NCC(=O)/C(CCl)=N/O < NCC(=O)/C(CCl)=[NH+]/[O-] ≈ N/C=C(O)\C(CCl)=N\O < NC/C(O)=C(/CCl)N=O < N[C@H]1C(=O)[C@@H](CCl)N1O < O=C1CNC1(CCl)NO ≈ O/N=C(\CCl)C1(O)CN1 < NCC(=O)C(CCl)N=O
0, 6 ± 1, 6 ± 1, 15 ± 1, 16 ± 1, 20 ± 1, 20 ± 1, 21 ± 1